Loss of methanethiol: 8 computed examples (gas phase, electronic energies; products apart; closed-shell steps only; from a machine-learned potential)

reaction energy, barrier in kJ/mol
- CCC(N)(O)CS → CCC(N)=O.CS: 1 ± 2, 292 ± 2
- CCC(OCS)C(C)(C)F → CCC(=O)C(C)(C)F.CS: 5 ± 3, 328 ± 3
- C=NSNC(C=O)SC → C=NS/N=C\C=O.CS: 90 ± 3, 268 ± 3
- CN/C=C(/O)NSC → C/N=C/C(=N)O.CS: -17 ± 2, 120 ± 9
- CSC1NC(Cl)=C(C(C)=O)[SiH2]1 → CC(=O)C1=C(Cl)N=C[SiH2]1.CS: 115 ± 3, 235 ± 3
- CSCCC=C=NO → C=CC=C=NO.CS: 93 ± 2, 314 ± 2
- CC[C@H](CBr)[C@@](C)(CC)SC → C=C(CC)C(CC)CBr.CS: 72 ± 3, 270 ± 3
- C#CC(O)SC → C#CC=O.CS: 58 ± 2, 198 ± 2